Retro-[2+2] cycloaddition: 12 computed examples (gas phase, no zero-point energy; closed-shell steps only; machine-learned potential)

barrier in kcal/mol
C[C@H]1O[C@@H](N)C1=O>>CC=O.NC=C=O  41.8 ± 0.5
CO[C@H]1O[C@@H](Cl)[C@@H]1N>>COC=O.N/C=C\Cl  61.9 ± 0.6
O[C@H]1N[C@@H](Cl)O1>>N=CCl.O=CO  43.6 ± 0.4
CCC1(CSC)CCO1>>C=C(CC)CSC.C=O  60.6 ± 0.6
NP1SCC1CP>>C=S.N/P=C/CP  63.9 ± 2.1
COP1NOC1N>>COP=N.NC=O  30.5 ± 0.6
N#CC1(Cl)COC1(F)F>>C=C(Cl)C#N.O=C(F)F  54.4 ± 0.6
C=C1C(=N)OC1=O>>C=C=C=O.N=C=O  42.7 ± 0.5
CN1OC[C@]12N[C@@H]2N>>C/N=C1/NC1N.C=O  38.1 ± 2.1
NC1CC(C=S)=N1>>C=CN.N#CC=S  48.1 ± 0.5
CC1(CS)CCC1>>C=C.C=C(C)CS  67.6 ± 2.1
C=C=C(C)C1=C(C)NC1=O>>C=C=C(C)C#CC.N=C=O  52.8 ± 0.7